Calculated relative energies of isomers, kJ/mol (gas phase, no zero-point energy; best shapes found; from a machine-learned potential, ±2 kJ/mol)

O=C1O[C@H](O)C[C@@H]1CC(F)F  0
O=CCC(CC(F)F)C(=O)O  21
O=C(O)C(/C=C/O)CC(F)F  54
OC1(O)OC=CC1CC(F)F  82
O=CCC(CC(F)F)=C(O)O  103

C/C(C=N)=[Si](\C)N  0
C[Si]1(N)C/C1=C\N  3
C[Si](=N)C/C=C\N  11

C[C@H]1CC[C@H](C2CCC2)C=CO1  0
C=CCC[C@H](CC=O)[C@H](C)C=C  9
C=CCCC(CC=O)C1CCC1  23

CC1=CC(C)CC1=N  0
CC1=CCC=CC1N  39
CC1=C(N)C[C@H]2C[C@@H]12  65
CC1=CC[C@@H]2C[C@]12N  77
C=C/C=C(/C)C(=C)N  99
CC(=C=N)[C@@H]1C[C@@H]1C  166